Computed reactant, transition state and product (gas phase, electronic energies; machine-learned potential, ±0.6 kcal/mol)

CC1O/C1=C(\F)C#N → C=C/C(O)=C(/F)C#N

Start (Å)
C -1.203 0.222 -1.380
C -0.039 -0.578 -0.901
O -0.353 -1.707 0.033
C 0.324 -0.644 0.480
C 0.856 -0.181 1.601
F 0.802 -0.879 2.744
C 1.518 1.077 1.658
N 2.056 2.103 1.695
H -0.852 1.189 -1.737
H -1.912 0.382 -0.572
H -1.702 -0.288 -2.202
H 0.715 -0.863 -1.624

Saddle point (Å), 47.5 kcal/mol above the start
C -1.008 0.679 -1.302
C 0.142 0.073 -0.838
O -0.780 -1.752 -0.040
C 0.004 -0.816 0.354
C 0.664 -0.546 1.506
F 0.596 -1.357 2.572
C 1.466 0.615 1.603
N 2.099 1.592 1.596
H -1.049 1.075 -2.304
H -1.793 0.936 -0.601
H -1.122 -0.604 -1.250
H 0.988 -0.062 -1.502

Product (Å), -23.7 kcal/mol from the start
C -1.086 0.701 -1.563
C -0.089 0.490 -0.699
O -1.136 -1.393 0.442
C -0.121 -0.512 0.355
C 0.851 -0.587 1.287
F 0.808 -1.516 2.244
C 1.968 0.293 1.339
N 2.879 1.008 1.372
H -0.996 1.453 -2.332
H -2.022 0.157 -1.532
H -1.663 -1.345 -0.359
H 0.815 1.081 -0.760

Bond lengths, start to saddle to product (Å; atoms in order): C1-H11 1.09, 1.29, 2.44; C2-O3 1.50, 2.19, 2.44; O3-H11 2.97, 1.70, 0.96